Calculated relative energies of isomers, kcal/mol (gas phase, no zero-point energy; best shapes found; ±0.5 kcal/mol)

C=C1C=C(C2CC2)C(=O)O1 < C#C/C=C(\C(=O)O)C1CC1 < C=C=CC(C(=O)O)=C1CC1 < C=C=C[C@]1(C(=O)O)[C@H]2C[C@H]21 < C=C=CC1(C2CC2)OC1=O
0, 32, 38, 51, 54